Loss of formic acid, calculated reaction energy and barrier (electronic energies, gas phase; products apart; closed-shell steps only; machine-learned potential, ±0.6 kcal/mol)

(reaction energy, barrier; kcal/mol)
NC#CC(=O)OCO | NC=C=C=O.O=CO | -2 | 50
BN=C=C(C)OC=O | BN=C=C=C.O=CO | 24 | 62
CO[SiH2]/C=C(\C)OC=O | CC#C[SiH2]OC.O=CO | 18 | 47
C=C1COC(O)N1CCl | ClCN=C1CC1.O=CO | 30 | 66
C=C(C)NC(O)O | C=C(C)N.O=CO | 1 | 41
C=C(C)NC(O)O | CC(C)=N.O=CO | -2 | 30
CO[SiH2]/C=C(\C)OC=O | C=C=C[SiH2]OC.O=CO | 26 | 57
CC=C=C(C)COC(O)O | CC=C=C(C)CO.O=CO | 2 | 40
OC(O)N1CCS1 | C1CSN1.O=CO | 5 | 36